[4+2] cycloaddition: 6 computed examples (gas phase, no zero-point energy; relative to separate molecules; from a machine-learned potential)

reaction energy, barrier in kcal/mol
- C1=CCN=C1.OC(=S)N=S → OC1=NS[C@H]2C=NC[C@H]2S1: -50.0 ± 2.1, -0.2 ± 2.1
- C=C1CCC1=S.O=C(O)C#CCl → O=C(O)C1=C(Cl)SC2=C(CC2)C1: -60.3 ± 0.8, 14.1 ± 0.8
- N#C/N=C\CCl.N=C=C1CC1Cl → ClC[C@H]1N=C=N/C(=C2/C[C@H]2Cl)N1: -5.1 ± 0.8, 14.7 ± 0.8
- C#CC=C=C=N.C=Cc1nosc1=O → N=C=C1C=C=CCC1c1nosc1=O: -32.9 ± 1.0, 19.6 ± 1.0
- O=C1NCC1F.OC#C/C=C/O → OC1=C=C[C@H](O)O[C@]12NC[C@@H]2F: 1.1 ± 0.8, 31.6 ± 0.9
- O=C1NCC1F.OC#C/C=C/O → OC1=C=C[C@H](O)O[C@]12NC[C@H]2F: 2.6 ± 0.8, 36.6 ± 0.8